Computed reactions and their energies (gas phase, no zero-point energy; products apart; ±2 kJ/mol)

C[C@H]1O[C@]2(C)CN12

| product | reaction energy (kJ/mol) | kind |
|---|---|---|
| C/C=N/CC(C)=O | -140 |  |
| CC1=NC1.CC=O | 41 | retro-[2+2] cycloaddition |